Calculated barriers (gas phase, electronic energies; relative to separate molecules; machine-learned potential)

reaction, barrier (kJ/mol)
C#[N+][O-].OC1CO1>>O=CCO/C=N\O,68 ± 2
C#[N+][O-].OC1CO1>>O=CCO/N=C\O,172 ± 2
C#[N+][O-].Nc1ccc(C2CO2)cc1>>NC1=CC=C([C@@H]2CO2)[C@H]2C=NO[C@@H]12,78 ± 4
C#[N+][O-].Nc1ccc(C2CO2)cc1>>[NH2+]=C1C=CC(=CCO/C=N\[O-])C=C1,154 ± 4
CC#CC1CO1.c1ccoc1>>CC(=C=C1CO1)C1CC=CO1,166 ± 2
CC#CC1CO1.c1ccoc1>>CC(=C=C1CO1)C1C=COC1,192 ± 2
CC#CC1CO1.c1ccoc1>>CC#C[C@@]1([C@H]2C=CCO2)CO1,258 ± 2
CC#CC1CO1.c1ccoc1>>CC1=C2[C@@H]1CO[C@@H]1OC=C[C@H]21,274 ± 2